[1,4] hydrogen shift, calculated reaction energy (electronic energies, gas phase; closed-shell steps only; from a machine-learned potential)

(reaction energy; kcal/mol)
- CC1=CN=CC1(C)NS → CC1=C[N-]CC1(C)[NH+]=S: 19.1 ± 2.1
- COC1=NC=NSN1 → COC1=NCN=S=N1: 15.5 ± 0.6
- C=C=C1CC(CBr)O1 → C=C[C-]1CC(CBr)=[O+]1: 23.5 ± 2.1
- CCC(=C=O)NN → CC/C(=C\[O-])[NH+]=N: -6.9 ± 0.5
- CCC(C)=C=C=NO → CC/C(C)=C/C#[N+][O-]: -21.4 ± 0.6
- CCN(C)C(=C=S)C(C)SN → C/C=[N+](C)\C(=C\[S-])C(C)SN: 4.3 ± 0.8
- CC(=O)C1(S)C=CC=[NH+]1 → CC(=[OH+])C1(S)C=CC=N1: 16.5 ± 0.6
- N=C(F)C(=O)NO → [NH2+]=C(F)/C([O-])=N/O: 19.5 ± 0.5
- C=C(C)B(C)C(=C)O → C=[B-](C(=C)C)C(C)=[OH+]: 19.7 ± 0.6
- N=C(F)C(=O)NO → N=C(F)/C(O)=[NH+]/[O-]: 11.1 ± 0.5
- NSC1=CNCC1 → N=[S+][C-]1CCNC1: 22.3 ± 0.5
- CCC(Cl)CC#CSS → CCC(Cl)CC=C=S=S: 6.6 ± 0.6